Calculated reactions, lowest barriers found (electronic energies, gas phase; relative to the pair in contact; products in contact; ±3 kJ/mol)

C=[O+]C.O=S(=O)(Cl)CCO
→ C=O.C[OH+]CCS(=O)(=O)Cl: activation energy 83 kJ/mol, energy change -34 kJ/mol